Computed reactions, easiest found (electronic energies, gas phase; products apart; closed-shell steps only; from a machine-learned potential)

Start: C[C@H](N[SiH3])[C@@H]1C[C@@H]1CCO
→ C/C(=C/CCO)C(C)N[SiH3]: barrier 311 ± 9 kJ/mol; ΔE = -32 ± 3 kJ/mol
→ C=C[C@@H]1C[C@@H]1CCO.N[SiH3]: barrier 321 ± 3 kJ/mol; ΔE = 70 ± 3 kJ/mol
→ CC(CC/C=C\CO)N[SiH3]: barrier 334 ± 9 kJ/mol; ΔE = -19 ± 3 kJ/mol
→ C[C@H](/C=C/CO)[C@H](C)N[SiH3]: barrier 345 ± 9 kJ/mol; ΔE = -27 ± 3 kJ/mol

---

Start: COC[C@H]1C=CC2=CC=C[C@@H]21
→ COCC1C=CC2=C1CC=C2: barrier 120 ± 2 kJ/mol; ΔE = -11 ± 2 kJ/mol
→ COC[C@H]1[C@H]2C=C3C=C[C@H]2[C@@H]31: barrier 297 ± 2 kJ/mol; ΔE = 293 ± 2 kJ/mol
→ COCC1=CC=C2CC=CC21: barrier 303 ± 2 kJ/mol; ΔE = 12 ± 2 kJ/mol
→ COCC1=CC=C2C=CCC21: barrier 351 ± 9 kJ/mol; ΔE = -5 ± 2 kJ/mol
→ C1=C[C@@H]2C=C[C@@H]3COC[C@@H]1[C@@H]23: barrier 464 ± 2 kJ/mol; ΔE = 100 ± 2 kJ/mol

---

Start: CP1COO1
→ C=O.CP=O: barrier 70 ± 9 kJ/mol; ΔE = -213 ± 2 kJ/mol
→ C=PCOO: barrier 231 ± 2 kJ/mol; ΔE = 69 ± 2 kJ/mol

---

Start: CC/C(=C\ON)N(C)C(N)=O
→ CC/C(CON)=[N+](\C)C(=N)[O-]: barrier 185 ± 3 kJ/mol; ΔE = 113 ± 3 kJ/mol
→ CC/C(=C\ON)[NH+](C)C(=N)[O-]: barrier 207 ± 3 kJ/mol; ΔE = 127 ± 3 kJ/mol

---

Start: C=C(Br)C1(C)N[SiH2]1
→ C=C(Br)[C-](C)[NH+]=[SiH2]: barrier 117 ± 9 kJ/mol; ΔE = 32 ± 2 kJ/mol
→ CC1=C(Br)C[SiH2]N1: barrier 127 ± 2 kJ/mol; ΔE = -182 ± 2 kJ/mol
→ C=C=C(C)N[SiH2]Br: barrier 145 ± 2 kJ/mol; ΔE = -172 ± 2 kJ/mol
→ C/C(Br)=C(/C)[NH+]=[SiH-]: barrier 158 ± 2 kJ/mol; ΔE = -52 ± 2 kJ/mol
→ C=C(Br)C(=C)[SiH2]N: barrier 202 ± 9 kJ/mol; ΔE = -122 ± 2 kJ/mol
→ C/C(Br)=C(/C)[SiH]=N: barrier 210 ± 9 kJ/mol; ΔE = -56 ± 2 kJ/mol
→ C#CC(C)(N)[SiH2]Br: barrier 222 ± 2 kJ/mol; ΔE = -82 ± 2 kJ/mol

---

Start: C[C@H]1O[C@@](C)(O)[C@]1(C)O
→ CC(=O)[C@](C)(O)[C@@H](C)O: barrier 164 ± 2 kJ/mol; ΔE = -58 ± 2 kJ/mol
→ CC(=O)[C@@H](C)O[C@@H](C)O: barrier 342 ± 2 kJ/mol; ΔE = -29 ± 2 kJ/mol

---

Start: CC1B(C#N)CCC=C1F
→ C=C/C=C(/F)C(C)BC#N: barrier 131 ± 3 kJ/mol; ΔE = 104 ± 3 kJ/mol
→ C.N#CB1C=C(F)C=CC1: barrier 255 ± 3 kJ/mol; ΔE = 15 ± 3 kJ/mol
→ CC1[B-]2(C#[NH+])CC=CC12F: barrier 314 ± 3 kJ/mol; ΔE = 171 ± 3 kJ/mol
→ CC1=C=CCCB1C#N.F: barrier 329 ± 3 kJ/mol; ΔE = 186 ± 3 kJ/mol

---

Start: C[C@H](CF)[C@@]1(O)CP1
→ CC(CF)C(=O)CP: barrier 159 ± 2 kJ/mol; ΔE = -52 ± 2 kJ/mol
→ CC(CF)C1=PC1.O: barrier 242 ± 2 kJ/mol; ΔE = 85 ± 2 kJ/mol
→ C=C(C)C1(O)CP1.F: barrier 264 ± 2 kJ/mol; ΔE = 51 ± 2 kJ/mol
→ C=C(PO)C(C)CF: barrier 297 ± 9 kJ/mol; ΔE = -56 ± 2 kJ/mol
→ CC(CF)C1=CP1.O: barrier 319 ± 2 kJ/mol; ΔE = 115 ± 2 kJ/mol